Calculated start, saddle point and product (gas phase, no zero-point energy; from a machine-learned potential, ±0.8 kcal/mol)

Nc1ccc(-n2cccc2)cc1 → N=C1C=CC(n2cccc2)=CC1 ([1,3] hydrogen shift)

Reactant (Å):
N -1.42 -0.10 0.41
C -1.99 0.52 1.51
C -3.31 0.18 1.56
C -3.57 -0.67 0.45
C -2.39 -0.82 -0.24
C -0.08 0.01 0.01
C 0.60 1.23 0.12
C 1.92 1.33 -0.27
C 2.60 0.24 -0.80
N 3.95 0.33 -1.15
C 1.92 -0.97 -0.92
C 0.60 -1.09 -0.51
H -1.38 1.11 2.17
H -4.01 0.50 2.31
H -4.52 -1.11 0.18
H -2.17 -1.35 -1.14
H 0.07 2.09 0.50
H 2.44 2.28 -0.17
H 4.24 -0.32 -1.87
H 4.25 1.26 -1.37
H 2.43 -1.84 -1.32
H 0.09 -2.04 -0.58

Transition state (Å), 82 kcal/mol above it:
N -1.34 -0.13 0.39
C -1.82 0.46 1.53
C -3.11 0.04 1.73
C -3.43 -0.85 0.66
C -2.32 -0.93 -0.14
C -0.03 0.03 -0.12
C 0.52 1.36 -0.13
C 1.80 1.62 -0.55
C 2.59 0.48 -0.88
N 3.88 0.23 -0.74
C 1.97 -0.79 -1.20
C 0.65 -1.02 -0.68
H -1.20 1.11 2.12
H -3.75 0.33 2.54
H -4.36 -1.35 0.49
H -2.15 -1.46 -1.06
H -0.10 2.16 0.22
H 2.21 2.62 -0.51
H 3.37 -1.05 -0.94
H 4.56 0.98 -0.88
H 2.14 -1.12 -2.23
H 0.17 -1.98 -0.77

Product (Å), at +28 kcal/mol:
N -1.32 -0.11 0.34
C -1.82 0.53 1.45
C -3.10 0.09 1.66
C -3.40 -0.85 0.63
C -2.28 -0.96 -0.16
C 0.00 0.01 -0.14
C 0.60 1.34 -0.12
C 1.88 1.54 -0.46
C 2.75 0.41 -0.83
N 4.02 0.46 -0.88
C 2.05 -0.88 -1.20
C 0.68 -1.04 -0.62
H -1.21 1.21 2.01
H -3.75 0.41 2.45
H -4.32 -1.38 0.48
H -2.10 -1.53 -1.05
H -0.03 2.18 0.17
H 2.33 2.53 -0.41
H 2.70 -1.71 -0.93
H 4.35 1.41 -0.66
H 1.98 -0.90 -2.29
H 0.24 -2.03 -0.61

Bond lengths, start to saddle to product (Å; atoms in order): N10–H19 1.01, 1.39, 2.54; C11–H19 2.59, 1.45, 1.09